Lowest calculated barriers found (electronic energies, gas phase; reactants and products apart; closed-shell steps only)

From CCSC=C=C(C)Cl

| product | barrier (kcal/mol) | reaction energy (kcal/mol) | kind |
|---|---|---|---|
| C/C(Cl)=C\C=S.C=C | 45.7 ± 0.6 | +9.9 ± 0.6 | loss of ethylene |
| C#CC(C)Cl.CC=S | 48.1 ± 0.6 | +27.3 ± 0.6 |  |
| C=C=C=CSCC.Cl | 55.0 ± 0.6 | +25.3 ± 0.6 | loss of hydrogen chloride |

From C=C(Cl)C(=N)C(=O)SCS.F

| product | barrier (kcal/mol) | reaction energy (kcal/mol) | kind |
|---|---|---|---|
| C=C(Cl)C(=[NH2+])C([O-])(F)SCS | 21.7 ± 0.8 | +11.8 ± 0.8 | addition |

From C=C(C)C(=C)C(C)(CN)NC

| product | barrier (kcal/mol) | reaction energy (kcal/mol) | kind |
|---|---|---|---|
| CNC1(C)CNCC1=C(C)C | 68.4 ± 0.8 | -13.7 ± 0.8 |  |

From Cl[C@@]12CC[C@@H]1[C@H]2Br

| product | barrier (kcal/mol) | reaction energy (kcal/mol) | kind |
|---|---|---|---|
| ClC1(Br)C=CCC1 | 28.5 ± 2.1 | -32.6 ± 0.5 |  |

From COC(C)(OC)C1(O)CC1

| product | barrier (kcal/mol) | reaction energy (kcal/mol) | kind |
|---|---|---|---|
| C/C=C(/O)C(C)(OC)OC | 72.6 ± 0.5 | -7.0 ± 0.4 |  |
| CCC(=O)C(C)(OC)OC | 73.1 ± 0.4 | -16.6 ± 0.4 |  |
| C=O.CC/C(O)=C(\C)OC | 78.1 ± 2.0 | +6.6 ± 0.5 | loss of formaldehyde |
| COC(C)OC.O=C1CC1 | 104.4 ± 0.4 | +30.6 ± 0.4 |  |

From C=NC(=C)/C=C(/Cl)Br

| product | barrier (kcal/mol) | reaction energy (kcal/mol) | kind |
|---|---|---|---|
| Cl/C(Br)=C/C1=NCC1 | 35.7 ± 0.6 | -1.7 ± 0.6 | ring closure (ring of 4) |
| C=NC1=CC(Cl)(Br)C1 | 42.9 ± 0.6 | +1.2 ± 0.6 | ring closure (ring of 4) |
| C#[N+][C-](C)/C=C(/Cl)Br | 55.4 ± 0.6 | +23.5 ± 0.6 | [1,4] hydrogen shift |
| C#N.C=C=CC(Cl)Br | 57.2 ± 0.6 | +14.6 ± 0.6 | loss of hydrogen cyanide |
| C=NC(=C)C#CBr.Cl | 76.2 ± 0.6 | +30.5 ± 0.6 | loss of hydrogen chloride |